Loss of carbon dioxide, calculated barrier and reaction energy (gas phase, no zero-point energy; products apart; closed-shell steps only; ±0.6 kcal/mol)

barrier, reaction energy in kcal/mol
CCC(C=O)CC(=O)O | CCC(C)C=O.O=C=O | 77 | -5
C/C(=C\O)N(C)OC=O | C/N=C(/C)CO.O=C=O | 25 | -53
O=C[C@H](CC(=O)O)[C@@H]1CO1 | C[C@@H](C=O)[C@@H]1CO1.O=C=O | 77 | -5
O=CC(CC(F)F)C(=O)O | O/C=C\CC(F)F.O=C=O | 31 | -1
O=CC(Br)CCC(=O)O | CCC(Br)C=O.O=C=O | 79 | -4
O=CC(CO)CC(=O)O | CC(C=O)CO.O=C=O | 77 | -6
CC1=C(N)C1OC=O | CC1=CC1N.O=C=O | 42 | -6
N#CCC(C=O)C(=O)O | N#CC/C=C/O.O=C=O | 28 | +1
O=CCCCC(=O)O | CCCC=O.O=C=O | 78 | -4
O=CC(C[SiH3])C(=O)O | O/C=C/C[SiH3].O=C=O | 26 | +1